Easiest reactions found, calculated (electronic energies, gas phase; products apart; closed-shell steps only)

Reactant: CC=C=NCSC1CCN1
Product: C/C=C1/[N-]CSC2CC[NH+]12
Barrier: 23.9 ± 0.7 kcal/mol
Reaction energy: 21.3 ± 0.7 kcal/mol

Reactant: CC=C=NCSC1CCN1
Product: C=N/C=C/C.S=C1CCN1
Barrier: 37.7 ± 0.7 kcal/mol
Reaction energy: -5.3 ± 0.7 kcal/mol

Reactant: CC=C=NCSC1CCN1
Product: C=N/C=C\C.S=C1CCN1
Barrier: 37.8 ± 0.7 kcal/mol
Reaction energy: -5.3 ± 0.7 kcal/mol

Reactant: CC=C=NCSC1CCN1
Product: C=CSCN=C=CC.C=N
Barrier: 65.8 ± 2.1 kcal/mol
Reaction energy: 17.5 ± 0.7 kcal/mol

Reactant: CC=C=NCSC1CCN1
Product: C=N/C(=C/C)CCNC=S
Barrier: 70.2 ± 0.7 kcal/mol
Reaction energy: -31.3 ± 0.7 kcal/mol

Reactant: FC1CSC/C1=C\Cl
Product: Cl/C=C1/C=CSC1.F
Barrier: 58.7 ± 0.6 kcal/mol
Reaction energy: 4.9 ± 0.6 kcal/mol

Reactant: FC1CSC/C1=C\Cl
Product: FC(Cl)C1=CCSC1
Barrier: 61.4 ± 0.6 kcal/mol
Reaction energy: -1.8 ± 0.6 kcal/mol

Reactant: FC1CSC/C1=C\Cl
Product: F[C@@H]1CS[C@H]2[C@@H](Cl)[C@H]21
Barrier: 70.8 ± 0.6 kcal/mol
Reaction energy: 8.8 ± 0.6 kcal/mol

Reactant: FC1CSC/C1=C\Cl
Product: C=C(CCl)C(F)C=S
Barrier: 72.7 ± 2.1 kcal/mol
Reaction energy: 19.3 ± 0.6 kcal/mol

Reactant: FC1CSC/C1=C\Cl
Product: C=C(F)/C(=C/Cl)CS
Barrier: 81.9 ± 0.6 kcal/mol
Reaction energy: 13.7 ± 0.6 kcal/mol